[1,5] shift of a group, calculated (gas phase, no zero-point energy; closed-shell steps only)

barrier, reaction energy in kJ/mol
C=C/C(Cl)=C/C(C)Cl>>C/C=C\C(Cl)=C/CCl  223 ± 2  15 ± 2
CC1=CCCOC=C1C>>C/C(C=O)=C(\C)C1CC1  250 ± 2  35 ± 2
C=C/C=N\C(S)C(Cl)=C=O>>O=C=C(Cl)/C=N\C=C\CS  244 ± 9  -9 ± 3
C1=NNCC1=C1CC1>>N=N/C=C1\CC12CC2  297 ± 2  140 ± 2
C=C/C=C(\NO)C(=C)C>>C=C(C)C(=N)/C=C\CO  196 ± 3  -155 ± 3
C=NC1=CC1C>>CCN=C1C=C1  331 ± 2  -4 ± 2
CC1=CC/C1=N/C(Cl)CF>>CC1=C(/N=C/CF)CC1Cl  183 ± 3  -8 ± 3
C/C(=C/C(C)Cl)N=O>>CO/N=C(C)\C=C\Cl  260 ± 3  -15 ± 2
C/C(=C\C(C)[SiH3])C(=O)CS>>C/C=C/C(C)=C(/CS)O[SiH3]  185 ± 3  -53 ± 3
CC(=C=N)/C(C)=C\CO>>C=C/C(C)=C(/C)C(=N)O  122 ± 3  -84 ± 3
C=C(F)/C(N)=C\OC>>CC/C(F)=C(/N)C=O  199 ± 9  -120 ± 2
CC#CC1=CC(Br)(Br)OC=N1>>CC#CC1=NC(Br)OC(Br)=C1  83 ± 3  -5 ± 3